Loss of ethane, calculated (gas phase, no zero-point energy; products apart; closed-shell steps only; machine-learned potential)

barrier, reaction energy in kcal/mol
CC[C@](C)(S)[C@@]1(C)CN1 → CC.CC(=S)C1(C)CN1: 75.5 ± 0.7, 14.6 ± 0.6
CCC(=O)[C@](F)(Cl)[C@@H](C)S → CC.C[C@H]1SC(=O)[C@]1(F)Cl: 75.7 ± 0.7, 14.7 ± 0.7
CC[Si](C)(O)/C=N/C → C=[Si](O)/C=N/C.CC: 92.7 ± 0.6, 53.5 ± 0.6
CC/C(=N\N)N(C)CC → CC.CCN(C)[C]N=N: 80.0 ± 0.6, 48.1 ± 0.6
C=C[C@](N)(CC)O[C@@H](C)CC → C=CC(=N)OC(C)CC.CC: 72.0 ± 2.2, 4.5 ± 0.8
CC[SiH2]OCC(N)O → CC.NC1CO[SiH2]O1: 45.2 ± 0.6, -16.4 ± 0.6
C=C[C@H](C)[C@](C)(N)CC → C=CC(C)C(C)=N.CC: 100.2 ± 0.7, 13.9 ± 0.6
C=C(SC#CC)C(F)(S)CC → C=C(SC#CC)C(F)=S.CC: 80.5 ± 0.8, 17.6 ± 0.8
CC/C(F)=C/C(C)(O)CC → CC.CC/C(F)=C/C(C)=O: 87.2 ± 0.7, 7.5 ± 0.7
CCC(C)CC(C)=C(C)C → C=CCC(C)=C(C)C.CC: 114.0 ± 0.4, 23.6 ± 0.4
CCC(C)(O)/C(C)=C/NC → C=C(O)/C(C)=C/NC.CC: 108.7 ± 2.2, 16.8 ± 0.7
CC/C=C(\CCC)C(C)=O → C=C(/C=C\C)C(C)=O.CC: 83.3 ± 2.0, 24.2 ± 0.4